Calculated relative energies of isomers, kcal/mol (gas phase, no zero-point energy; best shapes found; from a machine-learned potential, ±0.5 kcal/mol)

CC1OCNC1=O  0.0
COC(=N)C(C)=O  12.5
CC1OCOC1=N  12.9
CC1N=COCO1  15.5
C=CC(=N)OCO  18.8
CCOCOC#N  34.0